[R]C=C=C with formic acid (addition): computed barriers for 9 substituents R (gas phase, electronic energies; relative to separate molecules; lowest routes found; machine-learned potential, ±0.6 kcal/mol)

R = ethyl: C=C=CCC.O=CO → C#CC(CC)C(O)O

R,barrier / kcal/mol,reaction energy / kcal/mol
fluoromethyl,40,-2
carboxy,40,+1
difluoromethyl,40,0
ethyl,39,-1
trifluoromethoxy,42,-2
chloro,42,-1
methylthio,42,+2
amino,39,-2
chloromethyl,40,-2